Calculated barriers (gas phase, electronic energies; relative to separate molecules; closed-shell steps only)

# C/C=C\NCC#CCC
- C=C=C(CC)C(C)C=N: activation energy 35.7 ± 0.6 kcal/mol  ([3,3] sigmatropic shift)

# O=C1CCPO1.O=CC/C=C/O
- O=C1CCP(OCC/C=C/O)O1: activation energy 32.7 ± 0.8 kcal/mol  (addition)
- O=CCCC(O)P1CCC(=O)O1: activation energy 32.8 ± 0.8 kcal/mol  (addition)
- O=CCC(CO)P1CCC(=O)O1: activation energy 33.1 ± 0.9 kcal/mol  (addition)
- O/C=C/CC(O)OC1=CCPO1: activation energy 34.6 ± 0.8 kcal/mol  (addition)
- O=CC/C=C/OC1(O)CCPO1: activation energy 35.0 ± 0.8 kcal/mol  (addition)

# C=C1CC=NC1
- C1=NC[C@@H]2C[C@H]12: activation energy 68.1 ± 2.0 kcal/mol
- C=C1[CH-][NH+]=CC1: activation energy 70.2 ± 0.4 kcal/mol  ([1,2] hydrogen shift)
- C1=N[C@@H]2C[C@@H]2C1: activation energy 70.6 ± 2.1 kcal/mol
- [C-]#[N+]CC(=C)C: activation energy 78.1 ± 0.4 kcal/mol
- C=C1C[C]NC1: activation energy 78.7 ± 0.4 kcal/mol  ([1,2] hydrogen shift)
- CC12C=CN1C2: activation energy 107.5 ± 0.5 kcal/mol
- CC1=CN=CC1: activation energy 108.6 ± 2.1 kcal/mol  ([1,3] hydrogen shift)

# C=C1PC(=C)S1
- C=C1SC2CP12: activation energy 49.3 ± 2.0 kcal/mol
- C=CSC1=PC1: activation energy 54.2 ± 2.0 kcal/mol
- C=C1P=C(C)S1: activation energy 55.4 ± 0.5 kcal/mol
- C=C1[P-]C(=C)[SH+]1: activation energy 59.2 ± 0.4 kcal/mol  (hydrogen shift)
- C=C1PCC1=S: activation energy 67.7 ± 2.0 kcal/mol

# C[C@@]1(O)CCN[C@@H](O)C1
- CC(O)(CC=O)CCN: activation energy 42.1 ± 0.6 kcal/mol
- CCNC(O)CC(C)=O: activation energy 90.0 ± 0.6 kcal/mol

# CC1=C(C)/C(=[O+]/CN)C[BH2-]1
- CC1=C(OCN)CBC1C: activation energy 5.3 ± 0.7 kcal/mol  ([1,2] hydrogen shift)
- C=N.CC1=C(C)C(=[OH+])C[BH2-]1: activation energy 33.3 ± 0.7 kcal/mol

# CCC(C)(Cl)N=C=S
- C/C=C(\C)N=C=S.Cl: activation energy 45.6 ± 0.6 kcal/mol  (loss of hydrogen chloride)
- C=C(CC)N=C=S.Cl: activation energy 45.6 ± 0.6 kcal/mol  (loss of hydrogen chloride)
- C=C(Cl)CC.N#CS: activation energy 47.0 ± 0.6 kcal/mol
- C/C=C(/C)Cl.N=C=S: activation energy 58.8 ± 0.6 kcal/mol
- C=C(Cl)CC.N=C=S: activation energy 59.6 ± 0.6 kcal/mol
- CCC(CCl)N=C=S: activation energy 69.0 ± 0.6 kcal/mol
- C/C(Cl)=N/C=S.C=C: activation energy 69.7 ± 0.6 kcal/mol  (loss of ethylene)

# S=C(Cl)OC1CO1
- Cl.O=C=S.[C]1CO1: activation energy 42.0 ± 0.6 kcal/mol
- O=C(Cl)SC1CO1: activation energy 44.3 ± 0.5 kcal/mol  ([1,3] shift of a group)
- C=COSC(=O)Cl: activation energy 44.9 ± 0.6 kcal/mol
- O=CCOC(=S)Cl: activation energy 51.7 ± 0.5 kcal/mol
- CC(=O)OC(=S)Cl: activation energy 63.9 ± 2.1 kcal/mol
- O=COCC(=S)Cl: activation energy 74.2 ± 0.6 kcal/mol
- [O-]C1CO1.[S+]#CCl: activation energy 83.5 ± 2.1 kcal/mol  (dissociation)

# C=C=C1CNCC=C1C
- C=CC1=C(C)C=CNC1: activation energy 58.4 ± 0.7 kcal/mol  ([1,5] hydrogen shift)

# O=C/C(O)=C/NO
- N=CC(=O)C=O.O: activation energy 29.9 ± 0.5 kcal/mol  (loss of water)
- N=C=C(O)C=O.O: activation energy 74.4 ± 0.6 kcal/mol  (loss of water)

# C1=NC[C@@H]2C[C@H]2C1
- C1=CCCCN=C1: activation energy 43.1 ± 2.1 kcal/mol
- C1=CN=CCCC1: activation energy 43.8 ± 2.1 kcal/mol
- C1=CCCN=CC1: activation energy 46.4 ± 0.5 kcal/mol
- C1=CCN=CCC1: activation energy 47.0 ± 0.5 kcal/mol
- [C]1C[C@@H]2C[C@H]2CN1: activation energy 75.2 ± 0.5 kcal/mol  ([1,2] hydrogen shift)

# CC1=C([SiH3])P1.CCOC(N)=S
- CCOC(=N)S[C@@]1(C)P[C@@H]1[SiH3]: activation energy 32.6 ± 0.8 kcal/mol  (addition)
- CCOC(=S)N[C@@]1(C)P[C@@H]1[SiH3]: activation energy 47.3 ± 0.8 kcal/mol  (addition)